Lowest calculated barriers found (electronic energies, gas phase; relative to separate molecules; ±0.7 kcal/mol)

# O/C=C(/F)Cl.O[C@H]1C[C@H]1Cl
→ O[C@H](O[C@H]1C[C@H]1Cl)[C@@H](F)Cl: Ea = 48.8 kcal/mol   ΔE = -25.8 kcal/mol
→ OC[C@](F)(Cl)O[C@H]1C[C@H]1Cl: Ea = 55.4 kcal/mol   ΔE = -26.9 kcal/mol